Calculated reactions, lowest barriers found (gas phase, no zero-point energy; products apart; closed-shell steps only; machine-learned potential, ±0.6 kcal/mol)

CCCOS(=O)(=O)O

| product | reaction energy (kcal/mol) | barrier (kcal/mol) | kind |
|---|---|---|---|
| CCC[OH+]S(=O)(=O)[O-] | 15 | 38 | [1,3] hydrogen shift |
| CC1COS1(=O)(O)O | 57 | 84 |  |
| O.O=S1(=O)CCCO1 | 8 | 99 | loss of water |
| O=S(=O)(O)CCCO | 2 | 111 |  |

---

CC1=CC2CC2=C1F

| product | reaction energy (kcal/mol) | barrier (kcal/mol) | kind |
|---|---|---|---|
| C=C1C=CC(C)=C1F | -41 | 4 | ring opening |
| CC1=C(F)C2CC2=C1 | 0 | 36 | [1,5] hydrogen shift |
| CC1=C(F)C2=C(C1)C2 | 19 | 52 | [1,5] hydrogen shift |
| CC1=C(F)C2=CC2C1 | 18 | 60 | [1,5] hydrogen shift |

---

C=C1C(=O)SCCC1(C)F

| product | reaction energy (kcal/mol) | barrier (kcal/mol) | kind |
|---|---|---|---|
| C=C1CCSC(=O)C1=C.F | 15 | 57 | loss of hydrogen fluoride |
| C=C1C(=O)SCC=C1C.F | 12 | 59 | loss of hydrogen fluoride |
| CC(=C=O)C(C)(F)CC=S | 28 | 61 |  |
| C=C(C=O)C(C)(F)CC=S | 26 | 71 |  |
| C=CC(C)(F)C(=C)C(O)=S | 26 | 78 |  |